Calculated reaction energies (gas phase, no zero-point energy; reactants and products apart; closed-shell steps only; from a machine-learned potential, ±2 kJ/mol)

C=CC1C=CNC=C1

| product | reaction energy (kJ/mol) |
|---|---|
| C[C@H]1[C@H]2C=CN=C[C@@H]12 | 6 |
| C=C.c1ccncc1 | -23 |
| C1=C[C@@H]2[C@@H]3C[C@H](N1)[C@H]23 | 60 |
| C=C[C@@H]1[C@@H]2C=NC[C@H]12 | 50 |
| C#C.C1=CCNC=C1 | 178 |
| C#C.C=C/C=C\C=N | 223 |

CC(C)C1(F)CCSC1

| product | reaction energy (kJ/mol) |
|---|---|
| CC(C)=C1CCSC1.F | 66 |
| CC(C)C1=CSCC1.F | 58 |
| C=CC(F)(CS)C(C)C | 92 |

N=C=C=C1CO1.N[C@@]12C[C@@H]1C=N2

| product | reaction energy (kJ/mol) |
|---|---|
| N#C/C(=C1\CO1)[C@@H]1N[C@]2(N)C[C@H]12 | -283 |
| N#CC#CCO.N=CC1CC1=N | -208 |